Calculated start, saddle point and product (electronic energies, gas phase; machine-learned potential, ±0.5 kcal/mol)

C#C/C(C)=C(\N)O → C=C=C(C)C(=N)O ([1,5] hydrogen shift)

14
reactant, positions in Å
C -2.189 0.352 -1.521
C -1.122 0.215 -0.968
C 0.121 0.052 -0.303
C 1.415 0.250 -1.051
C 0.111 -0.306 1.002
N -1.005 -0.602 1.744
O 1.237 -0.473 1.735
H -3.118 0.476 -2.021
H 2.084 0.945 -0.537
H 1.952 -0.688 -1.207
H 1.214 0.675 -2.030
H -0.907 -0.404 2.725
H -1.865 -0.274 1.338
H 1.996 -0.277 1.180

14
transition state, 41.5 kcal/mol above the reactant
C -2.214 0.378 -0.745
C -0.991 0.178 -1.076
C 0.207 -0.108 -0.515
C 1.556 0.303 -1.031
C 0.016 -0.426 0.878
N -1.160 -0.397 1.434
O 1.103 -0.576 1.669
H -3.137 -0.053 -1.098
H 2.042 1.030 -0.375
H 2.230 -0.548 -1.154
H 1.448 0.766 -2.008
H -1.121 -0.410 2.445
H -1.953 0.373 0.543
H 1.895 -0.569 1.122

14
product, -2.2 kcal/mol relative to the reactant
C -2.226 0.724 -1.112
C -1.076 0.379 -0.605
C 0.092 0.039 -0.110
C 1.367 0.318 -0.864
C 0.154 -0.628 1.219
N -0.884 -0.920 1.882
O 1.404 -0.912 1.687
H -2.786 0.041 -1.735
H 2.012 1.008 -0.315
H 1.925 -0.601 -1.053
H 1.143 0.771 -1.825
H -0.618 -1.366 2.756
H -2.655 1.696 -0.905
H 2.070 -0.612 1.064

Changing bonds at start, saddle and product (Å; atoms numbered as listed): N6-H13 1.01, 1.42, 4.21; C1-H13 2.95, 1.32, 1.08


C#CC(=C)N=C=C → C=C=C=CCC#N ([3,3] sigmatropic shift)

12
reactant, positions in Å
C -0.580 0.287 -2.209
C 0.157 -0.009 -1.301
C 0.965 -0.339 -0.166
C 2.229 -0.763 -0.272
N 0.396 -0.209 1.128
C -0.757 0.174 1.300
C -1.972 0.571 1.580
H -1.215 0.543 -3.021
H 2.794 -0.999 0.617
H 2.687 -0.872 -1.242
H -2.773 -0.147 1.645
H -2.175 1.620 1.730

12
transition state, 24.4 kcal/mol above the reactant
C -0.349 1.415 -0.665
C 0.633 0.630 -0.813
C 0.972 -0.614 -0.247
C 2.020 -1.418 -0.425
N -0.077 -1.105 0.754
C -1.044 -0.414 0.951
C -1.701 0.749 0.645
H -0.742 2.353 -1.003
H 2.084 -2.346 0.121
H 2.801 -1.144 -1.114
H -2.612 0.657 0.065
H -1.725 1.513 1.414

12
product, -20.1 kcal/mol relative to the reactant
C -0.633 1.132 -0.295
C 0.452 0.434 -0.567
C 1.477 -0.273 -0.796
C 2.544 -1.009 -1.033
N -1.179 -1.616 1.794
C -1.410 -0.596 1.304
C -1.697 0.694 0.679
H -0.805 2.085 -0.780
H 2.683 -1.955 -0.529
H 3.300 -0.684 -1.733
H -2.661 0.625 0.171
H -1.811 1.441 1.466

Changing bonds at start, saddle and product (Å; atoms numbered as listed): C3-N5 1.42, 1.53, 3.94; C1-C7 4.05, 2.00, 1.51